Calculated barriers for different R in [R]C1CO1 with methoxide (electronic energies, gas phase; relative to the pair in contact; lowest routes found; machine-learned potential)

R = ethynyl: C#CC1CO1.C[O-] → C#CC([O-])COC

| R | barrier (kJ/mol) | reaction energy (kJ/mol) |
|---|---|---|
| dimethylamino | 22 ± 2 | -119 ± 2 |
| isopropyl | 25 ± 1 | -101 ± 1 |
| tert-butyl | 34 ± 2 | -92 ± 2 |
| ethynyl | 35 ± 1 | -124 ± 1 |
| acetyl | 35 ± 1 | -121 ± 1 |
| allyl | 36 ± 1 | -108 ± 1 |
| ethyl | 37 ± 1 | -95 ± 1 |
| isopropenyl | 37 ± 1 | -97 ± 1 |
| aminomethyl | 39 ± 2 | -97 ± 2 |
| chloromethyl | 41 ± 2 | -129 ± 2 |
| oxiranyl | 41 ± 1 | -96 ± 1 |
| methoxy | 43 ± 1 | -139 ± 1 |
| 4-aminophenyl | 45 ± 4 | -99 ± 4 |
| 2-thienyl | 47 ± 3 | -114 ± 3 |